Isomers, calculated energies in kcal/mol (gas phase, electronic energies; best shapes found)

CCC(S)/C(C)=N/C  0.0
CCC(NC)C(C)=S  6.2 ± 0.6
C/C=C/C(C)(S)NC  7.9 ± 0.6
CC[C@@H]1N(C)[C@]1(C)S  17.3 ± 0.6

COC#CC(C)CC=O  0.0
COC#C[C@H]1C[C@@H](O)C1  13.2 ± 0.4
CO[C][C@@H]1O[C@H]2C[C@@H]1C2  35.3 ± 0.4

O=C=C=C1OCOC1O  0.0
O=CC#CC(O)OC=O  0.1 ± 0.4
O=C=C=C(C=O)OCO  4.5 ± 0.4
O=CC#COCOC=O  15.2 ± 0.4
OC1=C=C2OCOC2O1  31.0 ± 0.4

CCC(C)(OC)C(=O)CBr  0.0
CC[C@@](C)(OC)[C@H](Br)C=O  4.8 ± 0.7
CC[C@@](C)(OC)[C@@]1(Br)CO1  23.7 ± 0.7

C/C=C(/CCl)OC(=O)CC  0.0
C=C(OC)O/C(=C\C)CCl  36.8 ± 0.7
C=C[C@@]1(CCl)O[C@]1(C)OC  39.2 ± 0.7

COCC(O)=C=CN=N  0.0
COC1C(O)=C1/C=N\N  4.1 ± 0.6
COCC([O-])=C=CN=[NH2+]  22.9 ± 2.1

C=C1C[C@@H](C)[C@@H](N)N1  0.0
NCN=C1CCCC1  1.1 ± 0.6
C=CC/C(C)=N\CN  19.0 ± 0.6
CC1CC(=NCN)C1  20.3 ± 0.6
C=CCC(=C)NCN  20.8 ± 0.6

C/C(Cl)=C(\Br)C(F)=S  0.0
C/C(Cl)=C(/F)C(=S)Br  3.0 ± 0.6
CC(F)(Cl)C(Br)=C=S  5.3 ± 0.6
CC1(Cl)SC(F)=C1Br  5.6 ± 0.6
C=C(Cl)/C(Br)=C(/F)S  8.7 ± 0.6
C=C(Cl)/C(Br)=C(\F)S  9.1 ± 0.6
C[C@@]1(Cl)C(=S)[C@@]1(F)Br  29.0 ± 0.6

N=C(S)OC(Cl)C=O  0.0
S=C1NOCC(Cl)O1  28.6 ± 0.6
SC1=NOCC(Cl)O1  30.2 ± 0.6
O=C(S)NO/C=C/Cl  32.3 ± 0.6
O=CCONC(=S)Cl  37.8 ± 0.6
OC(Cl)CON=C=S  39.2 ± 0.6
S=C1[NH2+]O[CH-]C(Cl)O1  101.2 ± 0.6

C=Cc1cc(=O)so1  0.0
O=C1SOC2=CCC12  34.9 ± 0.6
C=C=C=CC(=O)SO  40.5 ± 0.6
C=CC(=O)/C=C1/OS1  44.5 ± 0.6
C=C/C(C=C=O)=[O+]/[S-]  45.4 ± 0.6
C=CC1=C=C(O)SO1  47.8 ± 0.6